Computed reactions and barriers (gas phase, electronic energies; products apart; closed-shell steps only; from a machine-learned potential)

reactant: O=[C:1]1C[CH:2]1[P:3](CCl)[OH:4]
product: O=[C:1](C/[CH:2]=[P:3]\CCl)[OH:4]
bonds: broken C1–C2, P3–O4; formed C1–O4
reaction energy: -18.8 ± 0.6 kcal/mol
barrier: 35.8 ± 0.6 kcal/mol

reactant: O=[C:1]1[CH2:2][CH:3]1[P:4](CCl)[OH:5]
product: ClC[P:4]=[O:5].O=[C:1]=[CH:3][CH3:2]
bonds: broken C1–C2, C3–P4, O5–H6; formed C2–H6
reaction energy: 5.4 ± 0.6 kcal/mol
barrier: 44.4 ± 0.6 kcal/mol

reactant: O=C1C[CH:1]1[P:2](O)[CH2:3][Cl:4]
product: O=C1C[CH:1]1[CH2:3][P:2](O)[Cl:4]
bonds: broken C1–P2, C3–Cl4; formed C1–C3, P2–Cl4
reaction energy: -19.6 ± 0.6 kcal/mol
barrier: 57.2 ± 0.6 kcal/mol

reactant: O=[C:1]1[CH2:2][CH:3]1P(O)CCl
product: O=[CH:1]/[CH:2]=[CH:3]/P(O)CCl
bonds: broken C1–C3, C2–H4; formed C1–H4
reaction energy: -19.6 ± 0.6 kcal/mol
barrier: 59.0 ± 0.6 kcal/mol

---

reactant: CCC[C@H:1](O)[C@H:2](C)[SH:3]
product: CCC/[C:1](O)=[CH:2]\C.[SH2:3]
bonds: broken C1–H4, C2–S3; formed S3–H4
reaction energy: 18.8 ± 0.6 kcal/mol
barrier: 76.0 ± 2.1 kcal/mol

reactant: CC[CH2:1][C@@H:2]([C@H](C)S)[OH:3]
product: CC(S)[CH:2]=[O:3].CC[CH3:1]
bonds: broken C1–C2, O3–H4; formed C1–H4
reaction energy: 15.2 ± 0.6 kcal/mol
barrier: 90.0 ± 0.6 kcal/mol

reactant: CCC[C@H:1]([OH:2])[C@H:3](C)S
product: CCC[CH:1]=[O:2].C[CH2:3]S
bonds: broken C1–C3, O2–H4; formed C3–H4
reaction energy: 16.5 ± 0.6 kcal/mol
barrier: 90.0 ± 0.6 kcal/mol

reactant: CCC[C@H:1](O)[C@H:2](C)[SH:3]
product: CCC[CH2:1]O.C[CH:2]=[S:3]
bonds: broken C1–C2, S3–H4; formed C1–H4
reaction energy: 27.2 ± 0.6 kcal/mol
barrier: 111.1 ± 0.6 kcal/mol

---

reactant: C=[C:1](F)[O:2]C=[S:3]
product: C=[C:1](F)[S:3]C=[O:2]
bonds: broken C1–O2; formed C1–S3
reaction energy: -8.3 ± 0.4 kcal/mol
barrier: 43.2 ± 0.4 kcal/mol

reactant: FC(=[CH2:1])[O:2][CH:3]=S
product: FC([CH2:1][CH:3]=S)=[O:2]
bonds: broken O2–C3; formed C1–C3
reaction energy: -24.8 ± 0.4 kcal/mol
barrier: 45.9 ± 0.4 kcal/mol

reactant: C=[C:1]([F:2])[O:3][CH:4]=S
product: C=[C:1]=[O:3].S=[CH:4][F:2]
bonds: broken C1–F2, O3–C4; formed F2–C4
reaction energy: 11.2 ± 0.4 kcal/mol
barrier: 60.8 ± 0.4 kcal/mol

reactant: F[C:2](=[CH2:1])[O:3]C=[S:4]
product: C(=[O:3])[SH:4].F[C:2]#[CH:1]
bonds: broken C1–H5, C2–O3; formed S4–H5
reaction energy: 43.2 ± 0.4 kcal/mol
barrier: 67.6 ± 0.4 kcal/mol